Calculated reaction energies (electronic energies, gas phase; products apart; closed-shell steps only; from a machine-learned potential, ±3 kJ/mol)

{"reactant": "CB(CCl)C(=O)C(C)N", "reactions_kj_mol": [{"product": "CC(N)[B-](C)(C#[O+])CCl", "reaction_energy": -20, "type": "[1,2] shift of a group"}, {"product": "CB(Cl)CC(=O)C(C)N", "reaction_energy": -155}, {"product": "CCB(Cl)C(=O)C(C)N", "reaction_energy": -102}, {"product": "CB1O[C@]1(CCl)[C@H](C)N", "reaction_energy": -52}, {"product": "CB(CCl)[C@]1(O)C[C@H]1N", "reaction_energy": 54}]}

---

{"reactant": "FC(CS)CS", "reactions_kj_mol": [{"product": "F.SCC1CS1", "reaction_energy": 45, "type": "loss of hydrogen fluoride"}, {"product": "F.S/C=C/CS", "reaction_energy": 58, "type": "loss of hydrogen fluoride"}, {"product": "FCC(S)CS", "reaction_energy": 7}, {"product": "C=C(F)CS.S", "reaction_energy": 87, "type": "loss of hydrogen sulfide"}]}